Isomers, calculated energies in kcal/mol (electronic energies, gas phase; best shapes found; from a machine-learned potential, ±0.7 kcal/mol)

isomer,energy
C/N=C(\C)N(N)C(C)C,0.0
CCCN(N)/C(C)=N/C,2.1
C/N=C(\C)[N-][NH2+]C(C)C,12.6

---

isomer,energy
C/C=C(/Cl)COC(=O)SCC,0.0
C=C[C@@]1(Cl)CO[C@H](SCC)O1,21.0
C=C[C@@H]1CO[C@@](Cl)(SCC)O1,21.2